Lowest calculated barriers found (electronic energies, gas phase; reactants and products apart; closed-shell steps only; machine-learned potential)

CSC(Br)=C=S.FC1=CSCN1

| product | reaction energy (kJ/mol) | barrier (kJ/mol) | kind |
|---|---|---|---|
| CS/C(Br)=C1\S[C@]2(F)NCS[C@H]12 | -177 ± 4 | 33 ± 4 | [2+2] cycloaddition |
| CS/C(Br)=C\SC1SCN=C1F | -163 ± 4 | 67 ± 4 | addition |
| CS/C(Br)=C/S.Fc1cscn1 | -142 ± 4 | 92 ± 4 |  |

* * *

CC#CC(=O)C(C)(N)CS

| product | reaction energy (kJ/mol) | barrier (kJ/mol) | kind |
|---|---|---|---|
| C[C@H]1SC[C@](C)(N)C1=C=O | -91 ± 3 | 239 ± 9 |  |
| CC1=CC(=O)C(C)(N)CS1 | -161 ± 3 | 245 ± 3 |  |
| CC1=CC(=O)C(C)(CS)N1 | -165 ± 3 | 344 ± 3 |  |
| C=S.CC#CC(=O)C(C)N | 127 ± 3 | 378 ± 3 |  |
| CC1=C=C(O)C(C)(CS)N1 | 59 ± 3 | 388 ± 3 |  |

* * *

C=C[C@](C)(N)[C@@](C)(Cl)C(C)=O

| product | reaction energy (kJ/mol) | barrier (kJ/mol) | kind |
|---|---|---|---|
| C/C(N)=C/CO/C(C)=C(\C)Cl | 55 ± 3 | 165 ± 3 | [3,3] sigmatropic shift |
| C/C(O)=C(/C)Cl.C=CC(C)=N | 103 ± 3 | 167 ± 3 |  |
| C=C[C@]1(C)N[C@@](C)(O)[C@]1(C)Cl | 40 ± 3 | 205 ± 3 |  |
| C=CC(=C)C(C)(Cl)C(C)=O.N | 60 ± 3 | 313 ± 3 | loss of ammonia |
| CC(=O)[C@](C)(Cl)[C@@]1(C)N[C@@H]1C | 30 ± 3 | 342 ± 9 |  |
| C=CC(C)(N)C(=C)Cl.CC=O | 126 ± 3 | 354 ± 3 | loss of acetaldehyde |

* * *

CC(O)SCCl.CNC=C=NN

| product | reaction energy (kJ/mol) | barrier (kJ/mol) | kind |
|---|---|---|---|
| CN/C=C(/NN)OC(C)SCCl | -90 ± 4 | 171 ± 4 | addition |